Computed activation energies (gas phase, no zero-point energy; machine-learned potential, ±0.7 kcal/mol)

From CC[C@@H](C(=O)F)[C@H](F)NC

| product | barrier (kcal/mol) |
|---|---|
| CC/C(=C\NC)C(=O)F.F | 39.9 |
| CCC(/C=N\C)C(=O)F.F | 46.8 |
| CC[C@@H]1[C@H](F)N(C)[C@@]1(O)F | 56.4 |
| C=C.CNC(F)/C=C(/O)F | 69.8 |
| CC/C(=C(/O)F)C(F)NC | 84.9 |